Calculated reactions, lowest barriers found (gas phase, no zero-point energy; reactants and products apart; closed-shell steps only; machine-learned potential, ±4 kJ/mol)

product, reaction energy, barrier (kJ/mol)

# C=C1C(=O)C1Br.FC1=C[C@@H]2O[C@H]12
F[C@]12OC3=C(C[C@H]1[C@@H]1O[C@@H]12)[C@H]3Br	-168	72  ([4+2] cycloaddition)
F[C@]12CC3=C(O[C@H]1[C@@H]1O[C@@H]12)[C@@H]3Br	-151	91  ([4+2] cycloaddition)
# CC/C(C)=C(\N)CF
C.C=C(C)C(=N)CF	69	294  (loss of methane)
# CNCC(C)N.CP1=NC=[NH+]C=1[O-]
CNC[C@@H](C)N[C@@]1(O)NC=NP1C	13	163  (addition)
# CC(C)C(O)S.CN1OC1C=N
CC(C)[C@@H](O)S[C@@H](N)[C@@H]1ON1C	-82	125  (addition)